Isomers by computed energy, kcal/mol (electronic energies, gas phase; best shapes found; from a machine-learned potential, ±0.6 kcal/mol)

C#C/N=C(\C)C(N)=O  0.0
C#C/N=C(\C)C(=N)O  13.7
C#CNC1(C)NC1=O  42.0